Calculated barriers (gas phase, electronic energies; relative to separate molecules; closed-shell steps only; machine-learned potential)

NC(=S)[NH:2]N.NC(S)=[C:1]=C=S>>N/C([S-])=[N:2]/N.[NH2+]=C(S)[CH:1]=C=S
broken N2–H3; formed C1–H3
Ea = 6.9 ± 0.8 kcal/mol

NC([SH:1])=[C:2]=C=S.NN[C:3](N)=[S:4]>>NN[C:3](N)([C:2](=C=S)C(N)=[S:1])[SH:4]
broken S1–H5; formed C2–C3, H5–S4
Ea = 10.0 ± 0.8 kcal/mol

NNC([NH2:3])=[S:4].N[C:1](S)=[C:2]=C=S>>NNC(=[NH:3])[S:4][C:1](N)(S)[CH:2]=C=S
broken N3–H5; formed C1–S4, C2–H5
Ea = 27.5 ± 0.8 kcal/mol

* * *

OC(=[O:1])[S:2][CH:3](O)[OH:4]>>OC([OH:1])=[S:2].O[CH:3]=[O:4]
broken S2–C3, O4–H5; formed O1–H5
Ea = 12.7 ± 0.5 kcal/mol

O=C(O)S[CH:1]([OH:2])[OH:3]>>O=C(O)S[CH:1]=[O:2].[OH2:3]
broken C1–O3, O2–H4; formed O3–H4
Ea = 53.4 ± 0.5 kcal/mol

* * *

BrCO[CH:2]=[O:1].O=[C:4]=C1CC1=[NH:3]>>O=[C:4]1C2=C(C2)[NH:3][CH:2](OCBr)[O:1]1
formed O1–C4, C2–N3
Ea = 13.7 ± 0.8 kcal/mol

O=CO[CH2:1]Br.O=[C:3]=C1CC1=[NH:2]>>O=CO[CH:1](Br)[C:3](=O)C1=C([NH2:2])C1
broken C1–H4; formed C1–C3, H4–N2
Ea = 44.9 ± 0.8 kcal/mol

BrCO[CH:2]=[O:1].N=C1C(=[C:4]=O)[CH2:3]1>>N=C1C([C:4](=O)[CH:2](OCBr)[OH:1])=[CH:3]1
broken C3–H5; formed O1–H5, C2–C4
Ea = 51.4 ± 0.8 kcal/mol

N=C1C[C:2]1=[C:3]=O.O=CO[CH2:1]Br>>N=C1C[C@H:2]1[C:3](=O)[C@H:1](Br)OC=O
broken C1–H4; formed C1–C3, H4–C2
Ea = 62.7 ± 0.8 kcal/mol

* * *

NC[C@:1]1([SH:2])CC[C@H](N)[O:3]1>>NC[C:1](CCC(N)[OH:3])=[S:2]
broken C1–O3, S2–H4; formed O3–H4
Ea = 35.6 ± 0.6 kcal/mol

NC[C@:1]1([SH:2])CC[C@H:3](N)[O:4]1>>NC[C:1](CC[CH:3](N)[SH:2])=[O:4]
broken C1–S2, C3–O4; formed S2–C3
Ea = 48.0 ± 0.6 kcal/mol

N[C@H]1CC[C@@:2](S)([CH2:1]N)[O:3]1>>NC(CC/[C:2](S)=[CH:1]/N)[OH:3]
broken C1–H4, C2–O3; formed O3–H4
Ea = 63.3 ± 0.6 kcal/mol

NC[C@@:1]1([SH:2])O[C@@H](N)C[CH2:3]1>>NC[C:1](OC(N)C[CH3:3])=[S:2]
broken C1–C3, S2–H4; formed C3–H4
Ea = 76.3 ± 0.6 kcal/mol

NC[C@:1]1(S)CC[C@H:2](N)[O:3]1>>NC[CH:1](S)CC[C:2](N)=[O:3]
broken C1–O3, C2–H4; formed C1–H4
Ea = 78.7 ± 2.1 kcal/mol

* * *

O/C(Cl)=C/[B:3]=[O:4].O=CC1C[O:2][CH2:1]1>>O=CC1C[O:2][B:3](/C=C(/O)Cl)[O:4][CH2:1]1
broken C1–O2; formed C1–O4, O2–B3
Ea = 27.5 ± 0.8 kcal/mol

C1OCC1[CH:2]=[O:1].O=B/[CH:4]=C(\Cl)[OH:3]>>C1OCC1[C:2][OH:1].[O+]#[B-][CH2:4]C(Cl)=[O:3]
broken C2–H5, O3–H6; formed O1–H6, H5–C4
Ea = 40.2 ± 0.9 kcal/mol

* * *

CCC[CH:1](N=[O:2])[CH:3](C)[CH3:4]>>CCC/[CH:1]=N/[OH:2].C[CH:3]=[CH2:4]
broken C1–C3, C4–H5; formed O2–H5
Ea = 45.1 ± 0.7 kcal/mol

CC(C)C(N=O)[CH2:3][CH2:2][CH3:1]>>CC(C)C(N=O)[CH3:3].[CH2:1]=[CH2:2]
broken C1–H4, C2–C3; formed C3–H4
Ea = 95.9 ± 2.1 kcal/mol

* * *

CCC[CH:1]([CH3:2])[O:3]CF>>CCC[CH:1]=[CH2:2].FC[OH:3]
broken C1–O3, C2–H4; formed O3–H4
Ea = 69.4 ± 0.6 kcal/mol

CC(C[CH2:1]C)O[CH2:2][F:3]>>C[C@H]1C[C@@H:1](C)[CH2:2]O1.[FH:3]
broken C1–H4, C2–F3; formed C1–C2, F3–H4
Ea = 76.7 ± 0.6 kcal/mol

CCC[CH:1](C)[O:2][CH2:3]F>>CCC[CH2:1]C.F[CH:3]=[O:2]
broken C1–O2, C3–H4; formed C1–H4
Ea = 89.2 ± 2.1 kcal/mol

CC(C[CH2:1]C)[O:2][CH2:3]F>>C[C@@H](C[C@H:1](C)[CH2:3]F)[OH:2]
broken C1–H4, O2–C3; formed C1–C3, O2–H4
Ea = 118.3 ± 0.6 kcal/mol

* * *

C=C=[C:1]=C(C(C)([SiH3])CC)[OH:2]>>C=C=[CH:1]C(C(C)([SiH3])CC)=[O:2]
broken O2–H3; formed C1–H3
Ea = 45.2 ± 0.7 kcal/mol

CCC(C)([C:2](O)=C=C=[CH2:1])[SiH3:3]>>CC[C@@]1(C)[C@H:2](O)C#C[CH2:1][SiH2:3]1
broken Si3–H4; formed C1–Si3, C2–H4
Ea = 65.2 ± 0.7 kcal/mol

C=C=C=C([OH:1])[C:2](C)(CC)[SiH3:3]>>C=C=C=C([O:1][SiH3:3])[CH:2](C)CC
broken O1–H4, C2–Si3; formed O1–Si3, C2–H4
Ea = 79.1 ± 0.7 kcal/mol